Computed reactions, easiest found (gas phase, no zero-point energy; reactants and products apart)

Reactant: CCC(O)(CO)SN(C)C
Product: CCC(=O)CO.CN(C)S
Reaction energy: 15.2 ± 0.7 kcal/mol
Barrier: 52.9 ± 0.7 kcal/mol

Reactant: CCC(O)(CO)SN(C)C
Product: CC.CN(C)SC(=O)CO
Reaction energy: 8.8 ± 0.7 kcal/mol
Barrier: 88.5 ± 0.7 kcal/mol

Reactant: CC[C@H]1C(=S)C[C@@H]1C
Product: C=CC(CC)C(=C)S
Reaction energy: 3.7 ± 0.6 kcal/mol
Barrier: 46.9 ± 0.6 kcal/mol

Reactant: CC[C@H]1C(=S)C[C@@H]1C
Product: C/C=C/CC.C=C=S
Reaction energy: 27.1 ± 0.6 kcal/mol
Barrier: 47.2 ± 0.6 kcal/mol

Reactant: CC[C@H]1C(=S)C[C@@H]1C
Product: CCC1=C(S)CC1C
Reaction energy: 4.5 ± 0.6 kcal/mol
Barrier: 51.9 ± 0.6 kcal/mol

Reactant: CC[C@H]1C(=S)C[C@@H]1C
Product: C=C.CC1C=C(S)C1
Reaction energy: 34.9 ± 0.6 kcal/mol
Barrier: 56.6 ± 0.6 kcal/mol

Reactant: CC[C@H]1C(=S)C[C@@H]1C
Product: CC[C@H]1C(S)=C[C@@H]1C
Reaction energy: 6.8 ± 0.6 kcal/mol
Barrier: 56.8 ± 0.6 kcal/mol

Reactant: CC[C@H]1C(=S)C[C@@H]1C
Product: CC/C=C(\C)CC=S
Reaction energy: 2.1 ± 0.6 kcal/mol
Barrier: 72.6 ± 0.6 kcal/mol

Reactant: C=C(CC)C/C=N\C
Product: C=N[C@H]1C[C@]1(C)CC
Reaction energy: 3.5 ± 0.6 kcal/mol
Barrier: 44.2 ± 0.6 kcal/mol

Reactant: C=C(CC)C/C=N\C
Product: CCC1(C)CC=NC1
Reaction energy: -22.7 ± 0.6 kcal/mol
Barrier: 58.5 ± 2.1 kcal/mol

Reactant: C=C(CC)C/C=N\C
Product: C/C=C1\CCN(C)C1
Reaction energy: -9.0 ± 0.6 kcal/mol
Barrier: 68.0 ± 2.1 kcal/mol

Reactant: C=C(CC)C/C=N\C
Product: C#CCC.C=CNC
Reaction energy: 36.2 ± 0.6 kcal/mol
Barrier: 74.3 ± 0.6 kcal/mol

Reactant: CCOC(N)(O)PC
Product: CCO.CPC(N)=O
Reaction energy: -4.2 ± 0.6 kcal/mol
Barrier: 33.6 ± 0.6 kcal/mol

Reactant: CCOC(N)(O)PC
Product: CCOC(=O)PC.N
Reaction energy: -7.8 ± 0.6 kcal/mol
Barrier: 36.9 ± 0.6 kcal/mol

Reactant: CCOC(N)(O)PC
Product: CCOC(=N)PC.O
Reaction energy: 3.9 ± 0.6 kcal/mol
Barrier: 43.8 ± 0.6 kcal/mol

Reactant: CCOC(N)(O)PC
Product: CCO.CPC(=N)O
Reaction energy: 7.9 ± 0.6 kcal/mol
Barrier: 45.8 ± 0.6 kcal/mol

Reactant: CCOC(N)(O)PC
Product: CCOC(N)=O.CP
Reaction energy: -12.7 ± 0.6 kcal/mol
Barrier: 46.5 ± 0.6 kcal/mol

Reactant: CCOC(N)(O)PC
Product: C/P=C(\N)O.CCO
Reaction energy: 11.9 ± 0.6 kcal/mol
Barrier: 49.1 ± 0.6 kcal/mol

Reactant: CCOC(N)(O)PC
Product: C/P=C(/N)O.CCO
Reaction energy: 12.9 ± 0.6 kcal/mol
Barrier: 52.7 ± 0.6 kcal/mol

Reactant: CP1CC(=S)S1.O=C1[SiH2]C1F
Product: CP1C=C(S[C@]2(O)[SiH2][C@H]2F)S1
Reaction energy: -16.9 ± 0.8 kcal/mol
Barrier: 19.7 ± 0.8 kcal/mol

Reactant: CP1CC(=S)S1.O=C1[SiH2]C1F
Product: CP1C=C(SO[C@H]2[SiH2][C@H]2F)S1
Reaction energy: 5.0 ± 0.8 kcal/mol
Barrier: 38.1 ± 0.8 kcal/mol

Reactant: C=C(N)C(O)(F)OC(C)=S
Product: C=C(N)C(=O)F.CC(=O)S
Reaction energy: -4.0 ± 0.7 kcal/mol
Barrier: 16.0 ± 0.7 kcal/mol

Reactant: C=C(N)C(O)(F)OC(C)=S
Product: CC(=O)SC/C(N)=C(/O)F
Reaction energy: -5.1 ± 0.7 kcal/mol
Barrier: 31.4 ± 0.7 kcal/mol

Reactant: C=C(N)C(O)(F)OC(C)=S
Product: C=C(N)C(=O)F.CC(O)=S
Reaction energy: -2.1 ± 0.7 kcal/mol
Barrier: 38.6 ± 0.7 kcal/mol

Reactant: C=C(N)C(O)(F)OC(C)=S
Product: CC(=S)O[C@]1(F)O[C@]1(C)N
Reaction energy: 14.2 ± 0.7 kcal/mol
Barrier: 41.9 ± 0.7 kcal/mol

Reactant: C=C(N)C(O)(F)OC(C)=S
Product: C=C(N)C(=O)OC(C)=S.F
Reaction energy: 4.9 ± 0.7 kcal/mol
Barrier: 42.0 ± 0.7 kcal/mol

Reactant: C=C(N)C(O)(F)OC(C)=S
Product: C[C@H]1O[C@](O)(F)C(=N)CS1
Reaction energy: -9.5 ± 0.7 kcal/mol
Barrier: 50.1 ± 0.7 kcal/mol

Reactant: CC(C)(O)C(C)(Br)CN
Product: Br.C=C(CN)C(C)(C)O
Reaction energy: 26.4 ± 0.7 kcal/mol
Barrier: 48.4 ± 0.6 kcal/mol

Reactant: CC(C)(O)C(C)(Br)CN
Product: C=C(C)C(C)(Br)CN.O
Reaction energy: 17.4 ± 0.6 kcal/mol
Barrier: 70.7 ± 0.6 kcal/mol

Reactant: CC(C)(O)C(C)(Br)CN
Product: C.CC(=O)C(C)(Br)CN
Reaction energy: 8.8 ± 0.6 kcal/mol
Barrier: 88.7 ± 0.7 kcal/mol

Reactant: CC(C)(O)C(C)(Br)CN
Product: CC(Br)CN.CC(C)=O
Reaction energy: 11.5 ± 0.6 kcal/mol
Barrier: 89.6 ± 0.6 kcal/mol

Reactant: CC(C)(O)C(C)(Br)CN
Product: C=N.CC(Br)C(C)(C)O
Reaction energy: 23.6 ± 0.6 kcal/mol
Barrier: 107.7 ± 0.6 kcal/mol

Reactant: CC1=NBO[C@H]2S[C@]1(F)[C@H]2C
Product: CC1=C(F)[C@@H](C)[C@H]2OBN1S2
Reaction energy: 2.4 ± 0.8 kcal/mol
Barrier: 44.3 ± 2.1 kcal/mol

Reactant: CC1=NBO[C@H]2S[C@]1(F)[C@H]2C
Product: C/C=C\OB/N=C(/C)C(F)=S
Reaction energy: 8.2 ± 0.8 kcal/mol
Barrier: 49.8 ± 0.8 kcal/mol

Reactant: CC1=NBO[C@H]2S[C@]1(F)[C@H]2C
Product: C/C=C(F)\C(C)=N\BOC=S
Reaction energy: 8.7 ± 0.8 kcal/mol
Barrier: 51.7 ± 2.2 kcal/mol

Reactant: CC1=NBO[C@H]2S[C@]1(F)[C@H]2C
Product: C=C1NBO[C@H]2S[C@]1(F)[C@H]2C
Reaction energy: -15.9 ± 0.8 kcal/mol
Barrier: 59.4 ± 0.8 kcal/mol

Reactant: CC1=NBO[C@H]2S[C@]1(F)[C@H]2C
Product: C=CC1OBNC(C)=C(F)S1
Reaction energy: -5.5 ± 0.8 kcal/mol
Barrier: 60.7 ± 0.8 kcal/mol